Isomers, calculated energies in kcal/mol (electronic energies, gas phase; best shapes found; from a machine-learned potential, ±0.6 kcal/mol)

isomer,energy
CCC(=C=CC=N)CCl,0
CCC(C#CC=N)CCl,5
C/C=C(\C#CCN)CCl,6
CC/C(C#CCN)=C/Cl,7
CCC(=C=C=CN)CCl,10

isomer,energy
C[C@H]1COC[C@H]1COCl,0
C=C(C)C(CO)COCl,6
CC1(C)OCC1COCl,11